Calculated start, saddle point and product (gas phase, electronic energies; from a machine-learned potential, ±3 kJ/mol)

C=C(N)OC(C)(C)C#CC → CC(C)=C=C(C)CC(N)=O ([3,3] sigmatropic shift)

Reactant (Å):
C 2.49 -0.62 0.58
C 1.38 -0.35 1.27
N 1.29 0.58 2.31
O 0.25 -1.10 1.09
C -0.85 -0.56 0.32
C -1.61 -1.80 -0.13
C -1.75 0.31 1.19
C -0.37 0.20 -0.83
C 0.02 0.84 -1.78
C 0.52 1.60 -2.92
H 3.41 -0.10 0.78
H 2.46 -1.39 -0.17
H 1.92 1.36 2.22
H 0.36 0.86 2.53
H -2.49 -1.52 -0.70
H -1.91 -2.37 0.75
H -0.97 -2.42 -0.75
H -1.98 -0.22 2.12
H -1.28 1.27 1.42
H -2.68 0.52 0.66
H -0.30 1.87 -3.59
H 1.01 2.51 -2.60
H 1.24 1.01 -3.49

Transition state (Å), 78 kJ/mol above it:
C 0.91 1.75 0.46
C 0.97 0.56 1.14
N 2.15 -0.12 1.35
O -0.12 -0.04 1.51
C -0.99 -0.83 0.21
C -2.40 -0.62 0.73
C -0.50 -2.25 0.32
C -0.64 -0.13 -0.95
C 0.07 0.82 -1.34
C 0.60 1.68 -2.41
H 1.82 2.25 0.16
H 0.02 2.35 0.57
H 2.94 0.16 0.80
H 2.05 -1.12 1.46
H -3.10 -1.19 0.11
H -2.67 0.43 0.69
H -2.46 -0.98 1.75
H 0.53 -2.33 -0.02
H -0.58 -2.59 1.35
H -1.12 -2.90 -0.31
H 1.68 1.60 -2.48
H 0.17 1.37 -3.37
H 0.35 2.72 -2.24

Product (Å), at -157 kJ/mol:
C 1.07 1.79 0.56
C 1.01 0.97 1.83
N 1.79 -0.15 1.83
O 0.35 1.31 2.80
C -0.97 -1.09 -0.37
C -2.41 -1.15 0.07
C -0.30 -2.42 -0.64
C -0.33 0.04 -0.50
C 0.32 1.18 -0.61
C 0.36 1.98 -1.88
H 2.11 1.95 0.27
H 0.64 2.77 0.79
H 2.06 -0.54 0.95
H 1.62 -0.80 2.58
H -3.02 -1.62 -0.70
H -2.80 -0.15 0.27
H -2.50 -1.74 0.98
H 0.73 -2.29 -0.95
H -0.33 -3.04 0.25
H -0.84 -2.96 -1.43
H 1.38 2.12 -2.21
H -0.20 1.48 -2.67
H -0.08 2.96 -1.72

Bond lengths, start to saddle to product (Å; atoms in order): O4–C5 1.45, 1.75, 4.19; C1–C9 3.71, 2.18, 1.52


C=NNC#CCN → C=NN=C=[C-]C[NH3+] ([1,5] hydrogen shift)

Reactant (Å):
C -1.81 2.31 2.18
N -1.63 1.47 1.24
N -0.43 1.58 0.57
C -0.04 0.54 -0.20
C 0.35 -0.34 -0.92
C 0.78 -1.43 -1.79
N 1.59 -2.41 -1.06
H -1.07 3.05 2.47
H -2.76 2.27 2.70
H 0.29 2.11 1.02
H 1.40 -1.02 -2.59
H -0.11 -1.86 -2.26
H 1.06 -2.76 -0.27
H 1.79 -3.20 -1.66

Transition state (Å), 196 kJ/mol above it:
C -1.02 1.39 2.23
N -1.42 1.24 1.04
N -0.37 1.29 0.10
C -0.70 0.86 -1.11
C -0.41 0.18 -2.11
C 0.36 -1.07 -1.75
N 0.89 -0.94 -0.33
H 0.03 1.58 2.47
H -1.75 1.36 3.02
H 0.42 0.20 0.12
H 1.21 -1.21 -2.40
H -0.26 -1.96 -1.81
H 0.55 -1.68 0.27
H 1.90 -0.94 -0.31

Product (Å), at 144 kJ/mol:
C -1.49 1.99 2.23
N -1.38 1.15 1.27
N -0.46 1.57 0.29
C -0.43 0.78 -0.71
C -0.34 0.06 -1.75
C 0.51 -1.11 -1.85
N 1.10 -1.44 -0.43
H -0.93 2.92 2.24
H -2.17 1.75 3.03
H 1.58 -0.59 -0.11
H 1.39 -0.98 -2.48
H 0.01 -2.03 -2.14
H 0.30 -1.54 0.19
H 1.71 -2.25 -0.36

Changing bonds at start, saddle and product (Å; atoms numbered as listed): N3–H10 1.01, 1.34, 3.00; N7–H10 5.14, 1.31, 1.02